Isomers by computed energy, kJ/mol (electronic energies, gas phase; best shapes found; ±3 kJ/mol)

| isomer | energy |
|---|---|
| C=C1OC(CN)=NC1C | 0 |
| C=C/C(C)=N\C(=O)CN | 16 |
| C=CC(=C)OC(=N)CN | 78 |
| CC(=O)C(C)N=C=CN | 103 |

---

| isomer | energy |
|---|---|
| C=C(CC)C(C)COC(=O)Br | 0 |
| CC[C@]1(C=O)[C@@H](C)CO[C@H]1Br | 14 |
| CCC1=CO[C@H](Br)OC[C@@H]1C | 65 |

---

| isomer | energy |
|---|---|
| CCNC/C(CBr)=N\C | 0 |
| CCNC/C(=C\Br)NC | 4 |
| CCN1CC1(CBr)NC | 55 |

---

| isomer | energy |
|---|---|
| CC(=O)C(C)CSC=O | 0 |
| CC(=O)SCC(C)C=O | 7 |
| C[C@H]1CS[C@@]1(C)OC=O | 27 |
| CC(=S)C(C)COC=O | 32 |
| C=C(OC=O)C(C)CS | 55 |